Calculated reactions (gas phase, no zero-point energy; relative to separate molecules)

Reactant: CC(=O)O.c1c[nH]cn1
Product: CC(=O)OC1CN=CN1
Barrier: 37.4 ± 0.6 kcal/mol

Reactant: CC(=O)O.c1c[nH]cn1
Product: C[C@@]1(O)O[C@@H]2N=C[C@H]1N2
Barrier: 44.6 ± 0.6 kcal/mol

Reactant: CC(=O)O.c1c[nH]cn1
Product: CC(O)(O)C1C=NC=N1
Barrier: 47.0 ± 0.6 kcal/mol

Reactant: CC(=O)O.c1c[nH]cn1
Product: C.O=C=O.c1c[nH]cn1
Barrier: 49.2 ± 0.6 kcal/mol

Reactant: CC(=O)O.c1c[nH]cn1
Product: CC(O)(O)c1cnc[nH]1
Barrier: 72.8 ± 0.6 kcal/mol

* * *

Reactant: CC(=O)CCC(=O)O.c1c[nH]cn1
Product: CCC(C)=O.O=C=O.c1c[nH]cn1
Barrier: 46.8 ± 0.9 kcal/mol

Reactant: CC(=O)CCC(=O)O.c1c[nH]cn1
Product: CC(=O)CCC(O)(O)C1C=NC=N1
Barrier: 49.0 ± 0.9 kcal/mol

* * *

Reactant: C=CC(=C)C.O=C(O)CB(O)O
Product: C=C(C)C(C)OC(=O)CB(O)O
Barrier: 32.9 ± 0.8 kcal/mol

Reactant: C=CC(=C)C.O=C(O)CB(O)O
Product: C=CC(C)(C)O/C(O)=C\B(O)O
Barrier: 39.4 ± 0.9 kcal/mol

Reactant: C=CC(=C)C.O=C(O)CB(O)O
Product: C=CC(=C)CC(O)(O)CB(O)O
Barrier: 43.6 ± 0.8 kcal/mol

* * *

Reactant: C=CC(=C)C.CN(C)CC(=O)O
Product: CC(C)=CCC(C(=O)O)N(C)C
Barrier: 43.3 ± 2.2 kcal/mol

Reactant: C=CC(=C)C.CN(C)CC(=O)O
Product: CC1=CCOC(O)(CN(C)C)C1
Barrier: 43.9 ± 0.8 kcal/mol

Reactant: C=CC(=C)C.CN(C)CC(=O)O
Product: CC1=CCC(O)(CN(C)C)OC1
Barrier: 46.9 ± 0.8 kcal/mol

* * *

Reactant: C=CC(=C)C.O=C(O)CBr
Product: C=CC(C)(C)OC(=O)CBr
Barrier: 30.7 ± 0.7 kcal/mol

Reactant: C=CC(=C)C.O=C(O)CBr
Product: CC1=CCOC(O)(CBr)C1
Barrier: 35.8 ± 0.7 kcal/mol

Reactant: C=CC(=C)C.O=C(O)CBr
Product: C=C(C)C(C)OC(=O)CBr
Barrier: 47.9 ± 0.7 kcal/mol

Reactant: C=CC(=C)C.O=C(O)CBr
Product: CC(C)=CCC(Br)C(=O)O
Barrier: 48.3 ± 2.1 kcal/mol

Reactant: C=CC(=C)C.O=C(O)CBr
Product: C=C(C)CCO/C(O)=C\Br
Barrier: 51.0 ± 0.7 kcal/mol

Reactant: C=CC(=C)C.O=C(O)CBr
Product: C=CC(C)CO/C(O)=C\Br
Barrier: 53.1 ± 0.7 kcal/mol

* * *

Reactant: C=CC(=C)C.N#CCCC(=O)O
Product: CC1=CCN=C(CCC(=O)O)C1
Barrier: 31.1 ± 0.8 kcal/mol

Reactant: C=CC(=C)C.N#CCCC(=O)O
Product: C=C(C)C(C)OC(=O)CCC#N
Barrier: 35.5 ± 0.9 kcal/mol

Reactant: C=CC(=C)C.N#CCCC(=O)O
Product: CC1=CCOC(O)(CCC#N)C1
Barrier: 40.6 ± 0.8 kcal/mol